Easiest reactions found, calculated (electronic energies, gas phase; products apart, ions in contact; closed-shell steps only)

Cc1ccc(CO)[nH]1
* CC1C=CC(CO)=N1, energy change 12 ± 1 kcal/mol; barrier 50 ± 1 kcal/mol  ([1,5] hydrogen shift)
* CC1=NC(CO)C=C1, energy change 12 ± 1 kcal/mol; barrier 51 ± 1 kcal/mol  ([1,5] hydrogen shift)
* C=O.Cc1ccc[nH]1, energy change 22 ± 1 kcal/mol; barrier 76 ± 1 kcal/mol  (loss of formaldehyde)
* C=C1C=CC(CO)N1, energy change 20 ± 1 kcal/mol; barrier 91 ± 1 kcal/mol  ([1,5] hydrogen shift)


COCc1ccc(C=O)[nH]1
* COCC1C=CC(C=O)=N1, energy change 21 ± 1 kcal/mol; barrier 59 ± 1 kcal/mol  ([1,5] hydrogen shift)
* COCC1=NC(C=O)C=C1, energy change 24 ± 1 kcal/mol; barrier 59 ± 1 kcal/mol  ([1,5] hydrogen shift)
* C=C1CC=C(C=O)N1.C=O, energy change 34 ± 1 kcal/mol; barrier 64 ± 1 kcal/mol  (loss of formaldehyde)
* C=C1C=CC(C=O)=[NH+]1.C[O-], energy change 68 ± 2 kcal/mol; barrier 74 ± 2 kcal/mol  (dissociation)
* COCC=C=CC(=N)C=O, energy change 52 ± 1 kcal/mol; barrier 116 ± 1 kcal/mol